[1,4] hydrogen shift, calculated barrier and reaction energy (gas phase, no zero-point energy; closed-shell steps only; from a machine-learned potential)

(barrier, reaction energy; kcal/mol)
- CC(=O)C#C/C=N\O → CC([O-])=C=CC=[N+]=O: 45 ± 1, 38 ± 2
- CCOCC#CC=S → C/C=[O+]\CC=C=C[S-]: 47 ± 2, 44 ± 2
- C=C(N)C1(CP)CN=N1 → C=C([NH-])C1(CP)CN=[NH+]1: 58 ± 2, 49 ± 2
- C=C1CCC(CN)O1 → CC1=[O+][C-](CN)CC1: 86 ± 1, 47 ± 1
- CC1C=CNC=C1O → CC1CC=[NH+]C=C1[O-]: 89 ± 1, 8 ± 1
- C[C@H]1C(=N)[C@@H](C)NC1=S → C[C@H]1C(=[NH2+])[C@@H](C)N=C1[S-]: 99 ± 1, 39 ± 1